Computed reactions, easiest found (electronic energies, gas phase; products apart)

# OC(O)=C1CCNSS1
1. OC1(O)SNCCC1=S; Ea = 137 ± 9 kJ/mol, energy change 21 ± 3 kJ/mol  ([1,3] shift of a group)
2. O=C(O)C(=S)CCNS; Ea = 164 ± 3 kJ/mol, energy change 45 ± 3 kJ/mol
3. OC(O)C12CCN=S1S2; Ea = 243 ± 3 kJ/mol, energy change 87 ± 3 kJ/mol

* * *

# CC1=C(N=S)CNCC1
1. C=C1CCNC/C1=N/S; Ea = 84 ± 9 kJ/mol, energy change -33 ± 9 kJ/mol  ([1,5] hydrogen shift)

* * *

# CO[C@H](C)/C=C/[C@@H](C)N
1. C/C=C/CC(C)N.C=O; Ea = 197 ± 3 kJ/mol, energy change 42 ± 3 kJ/mol  (loss of formaldehyde)
2. CC(=O)C[C@@H](C)[C@@H](C)N; Ea = 360 ± 3 kJ/mol, energy change -117 ± 3 kJ/mol

* * *

# C[C@]1(O)C=C1[C@H](Cl)CF
1. CC(=O)/C=C/C(Cl)CF; Ea = 121 ± 3 kJ/mol, energy change -173 ± 3 kJ/mol
2. C=C(C(C)=O)C(Cl)CF; Ea = 143 ± 3 kJ/mol, energy change -175 ± 3 kJ/mol
3. C=C(Cl)C1=CC1(C)O.F; Ea = 276 ± 3 kJ/mol, energy change 35 ± 3 kJ/mol  (loss of hydrogen fluoride)
4. C=C1C=C1C(Cl)CF.O; Ea = 291 ± 3 kJ/mol, energy change 94 ± 3 kJ/mol  (loss of water)